Calculated reaction path (electronic energies, gas phase; from a machine-learned potential, ±1.4 kcal/mol)

CC1(/C=C(\F)C=N)CC1=O → C=C(C)/C=C(\F)C=N.[C-]#[O+] (retro-[2+1] cycloaddition)

Start (Å)
C 0.314 0.806 1.719
C -0.634 0.341 0.639
C -0.121 -0.278 -0.594
C 1.142 -0.385 -1.015
F 2.176 0.094 -0.300
C 1.536 -1.025 -2.270
N 2.726 -1.139 -2.710
C -2.022 -0.236 1.143
C -1.917 1.076 0.507
O -2.464 2.062 0.115
H -0.250 1.220 2.553
H 0.915 -0.026 2.086
H 0.982 1.577 1.345
H -0.856 -0.694 -1.274
H 0.717 -1.434 -2.856
H 3.381 -0.709 -2.057
H -2.462 -1.048 0.578
H -2.149 -0.288 2.216

Saddle point (Å), 28.7 kcal/mol above the start
C 0.400 0.475 1.890
C -0.469 0.077 0.741
C -0.028 -0.322 -0.516
C 1.248 -0.344 -1.035
F 2.291 0.075 -0.303
C 1.578 -0.791 -2.364
N 2.748 -0.816 -2.888
C -1.974 -0.048 1.028
C -2.251 1.282 0.505
O -3.111 1.871 -0.051
H -0.127 1.169 2.543
H 0.651 -0.411 2.483
H 1.326 0.938 1.570
H -0.778 -0.674 -1.216
H 0.734 -1.135 -2.957
H 3.434 -0.466 -2.219
H -2.496 -0.859 0.516
H -2.165 -0.103 2.100

Product (Å), -24.1 kcal/mol from the start
C 0.196 0.436 2.019
C -0.772 -0.075 0.992
C -0.290 -0.573 -0.291
C 0.967 -0.664 -0.746
F 2.025 -0.287 -0.007
C 1.325 -1.165 -2.072
N 2.504 -1.257 -2.544
C -2.095 -0.083 1.217
C -0.505 2.824 -0.850
O -1.008 2.552 -1.823
H -0.344 0.782 2.899
H 0.892 -0.345 2.323
H 0.787 1.261 1.625
H -1.042 -0.913 -0.992
H 0.484 -1.474 -2.689
H 3.181 -0.931 -1.854
H -2.787 -0.452 0.472
H -2.503 0.279 2.148

Bond lengths, start to saddle to product (Å; atoms in order): C2-C9 1.48, 2.16, 3.44; C8-C9 1.46, 1.46, 3.90